Calculated relative energies of isomers, kcal/mol (electronic energies, gas phase; best shapes found; from a machine-learned potential, ±0.5 kcal/mol)

| isomer | energy |
|---|---|
| [SiH3]OCCC1C=CC=CC1 | 0 |
| [SiH3][C@H]1C=C[C@H]2CCO[C@H]2C1 | 11 |
| OCC[C@@H]1C=C[C@H]([SiH3])C=C1 | 21 |

| isomer | energy |
|---|---|
| [SiH3]C1C=CCC=C1 | 0 |
| [SiH3]C1C=CC=CC1 | 1 |
| [SiH3]C1=C[C@H]2C[C@H]2C1 | 10 |
| C1=C[C@H]2[SiH2][C@H]2CC1 | 11 |
| [SiH3][C@H]1[C@H]2C=CC[C@@H]12 | 12 |